Calculated reaction energies (gas phase, electronic energies; products apart; ±0.6 kcal/mol)

Reactions of C=CC(F)C(C)(C)C#N
  CC(C)=C=NC/C=C\F   ΔE +33.2 kcal/mol  ([3,3] sigmatropic shift)
  C/C=C/F.C=C(C)C#N   ΔE +23.8 kcal/mol
  C=C=CC(C)(C)C#N.F   ΔE +24.6 kcal/mol  (loss of hydrogen fluoride)
  CC1(C)C(=N)C=CC1F   ΔE -4.7 kcal/mol
  C=C=CF.CC(C)=C=N   ΔE +68.0 kcal/mol
  C/C=C(/F)C(C)(C)C#N   ΔE +1.5 kcal/mol
  C=CC(F)C(=C)C.[C-]#[NH+]   ΔE +45.4 kcal/mol
  C[C@]1(C#N)CCC[C@@H]1F   ΔE -17.5 kcal/mol